Calculated reactions, lowest barriers found (gas phase, electronic energies; reactants and products apart; closed-shell steps only; machine-learned potential)

Start: C=CNC(C=C)S(C)(=O)=O
- C=CNC(C=C)=S(C)(=O)O: barrier 60 ± 1 kcal/mol; reaction energy 41 ± 1 kcal/mol  ([1,3] hydrogen shift)
- C=CNC(C=C)S(=C)(=O)O: barrier 63 ± 1 kcal/mol; reaction energy 47 ± 1 kcal/mol  ([1,3] hydrogen shift)
- C/C=C/S(C)(=O)=O.C=C=N: barrier 67 ± 1 kcal/mol; reaction energy 21 ± 1 kcal/mol
- C[C@@H]1CC=N[C@@H]1S(C)(=O)=O: barrier 71 ± 1 kcal/mol; reaction energy -23 ± 1 kcal/mol
- C[C@@H]1CC=N[C@H]1S(C)(=O)=O: barrier 77 ± 1 kcal/mol; reaction energy -27 ± 1 kcal/mol
- C=CC=S(C)(=O)OCC=N: barrier 81 ± 1 kcal/mol; reaction energy 47 ± 1 kcal/mol  ([3,3] sigmatropic shift)
- C=CC1NCCOS1(=C)=O: barrier 82 ± 1 kcal/mol; reaction energy 39 ± 1 kcal/mol
- C=CNC1CCOS1(=C)=O: barrier 83 ± 2 kcal/mol; reaction energy 38 ± 1 kcal/mol
Start: C[C@@H](NO)[C@@H]1CCOC1
- CC(=N)C1CCOC1.O: barrier 61 ± 1 kcal/mol; reaction energy -29 ± 1 kcal/mol  (loss of water)
- CC=N.OC1CCOC1: barrier 80 ± 2 kcal/mol; reaction energy -15 ± 1 kcal/mol
- C[C@@H](O)N[C@@H]1CCOC1: barrier 85 ± 1 kcal/mol; reaction energy -32 ± 1 kcal/mol
- C=C(CCO)C(C)NO: barrier 85 ± 1 kcal/mol; reaction energy 7 ± 1 kcal/mol
- C.O/N=C/C1CCOC1: barrier 88 ± 2 kcal/mol; reaction energy 7 ± 1 kcal/mol  (loss of methane)
Start: CN1C(=O)[C@@H]2C[C@@]21C
- CC1=[N+](C)C([O-])=CC1: barrier 35 ± 2 kcal/mol; reaction energy -7 ± 1 kcal/mol  (ring opening)
- C/N=C(/C)CC=C=O: barrier 37 ± 1 kcal/mol; reaction energy 1 ± 1 kcal/mol
- CC1=CC1.CN=C=O: barrier 63 ± 1 kcal/mol; reaction energy 33 ± 1 kcal/mol  (retro-[2+2] cycloaddition)
- C=C1CC=C(O)N1C: barrier 76 ± 1 kcal/mol; reaction energy -9 ± 1 kcal/mol
- CN1C(O)=C2CC21C: barrier 93 ± 1 kcal/mol; reaction energy 63 ± 1 kcal/mol  ([1,3] hydrogen shift)
Start: C=CC(F)N/C=C/CF
- C=C/C=N/C=C/CF.F: barrier 45 ± 1 kcal/mol; reaction energy 9 ± 1 kcal/mol  (loss of hydrogen fluoride)
- C=CC(F)/N=C/CCF: barrier 67 ± 1 kcal/mol; reaction energy -1 ± 1 kcal/mol  ([1,3] hydrogen shift)
- C/C=C/F.N=C=CCF: barrier 74 ± 1 kcal/mol; reaction energy 28 ± 1 kcal/mol
Start: C=CC(N/C=C\[SiH3])C(=O)O
- C=CC(/[NH+]=C\C[SiH3])C(=O)[O-]: barrier 30 ± 1 kcal/mol; reaction energy 24 ± 1 kcal/mol  ([1,6] hydrogen shift)
- N=CC([SiH3])C/C=C/C(=O)O: barrier 34 ± 1 kcal/mol; reaction energy -9 ± 1 kcal/mol  ([3,3] sigmatropic shift)
- N=CC([SiH3])C/C=C\C(=O)O: barrier 35 ± 1 kcal/mol; reaction energy -9 ± 1 kcal/mol  ([3,3] sigmatropic shift)
- C=CC(/N=C/C[SiH3])C(=O)O: barrier 60 ± 1 kcal/mol; reaction energy -1 ± 1 kcal/mol  ([1,3] hydrogen shift)
- C[C@H]1[C@@H](C(=O)O)N=C[C@@H]1[SiH3]: barrier 75 ± 1 kcal/mol; reaction energy -21 ± 1 kcal/mol
- O=C1OCCC1N/C=C\[SiH3]: barrier 77 ± 1 kcal/mol; reaction energy -8 ± 1 kcal/mol
Start: C=CC(C=O)N/C=C/S(C)(=O)=O
- CS(=O)(=O)[C@@H]1C=N[C@H](C=O)CC1: barrier 65 ± 1 kcal/mol; reaction energy -18 ± 1 kcal/mol
- C=CC(C=O)/N=C/CS(C)(=O)=O: barrier 66 ± 1 kcal/mol; reaction energy 4 ± 1 kcal/mol  ([1,3] hydrogen shift)
Start: CC(C)COO.COC(S)C#N
- COC(S)C(=N)OOCC(C)C: barrier 50 ± 1 kcal/mol; reaction energy -14 ± 1 kcal/mol  (addition)
Start: C=CN(C)C(C)(CC)CC
- C/C=N/C.C=C(CC)CC: barrier 56 ± 1 kcal/mol; reaction energy 12 ± 1 kcal/mol
Start: C=NC1(C)N(C)C1(C)C
- C=NC(C)(C)/C(C)=N\C: barrier 36 ± 1 kcal/mol; reaction energy -9 ± 1 kcal/mol
- C=N[C-](C)[N+](C)=C(C)C: barrier 38 ± 1 kcal/mol; reaction energy 18 ± 1 kcal/mol  (ring opening)
- C=NC(C)(C)/C(C)=N/C: barrier 45 ± 1 kcal/mol; reaction energy -14 ± 1 kcal/mol
- C=NC(C)(NC)C(=C)C: barrier 63 ± 1 kcal/mol; reaction energy -6 ± 1 kcal/mol
Start: CC1=NN(C(C)C)C=CC1
- CC1=CC=C[NH+](C(C)C)[N-]1: barrier 41 ± 1 kcal/mol; reaction energy 29 ± 1 kcal/mol  (hydrogen shift)
- C=C/C=N/C(C)C.CC#N: barrier 42 ± 1 kcal/mol; reaction energy 5 ± 1 kcal/mol  (retro-[4+2] cycloaddition)
- C=CC.CC1=NN=CCC1: barrier 67 ± 1 kcal/mol; reaction energy 27 ± 1 kcal/mol  (loss of propene)
- CC1C=C[CH-][N+](C(C)C)=N1: barrier 68 ± 1 kcal/mol; reaction energy 18 ± 1 kcal/mol  ([1,2] hydrogen shift)
- C=CC.CC1=NNC=CC1: barrier 81 ± 1 kcal/mol; reaction energy 23 ± 1 kcal/mol  (loss of propene)
Start: OC1=C(Br)CO1
- C=C(Br)C(=O)O: barrier 23 ± 1 kcal/mol; reaction energy -42 ± 1 kcal/mol  (ring opening)
- O=C=C(Br)CO: barrier 58 ± 1 kcal/mol; reaction energy -14 ± 1 kcal/mol
- O=C1OCC1Br: barrier 61 ± 1 kcal/mol; reaction energy -32 ± 1 kcal/mol  ([1,3] hydrogen shift)
- O/C(Br)=C1/CO1: barrier 80 ± 1 kcal/mol; reaction energy 15 ± 1 kcal/mol
Start: CC(C)C1CN=N1
- C=N/N=C/C(C)C: barrier 34 ± 1 kcal/mol; reaction energy -10 ± 1 kcal/mol  (ring opening)
- C=CC(C)C.N#N: barrier 35 ± 2 kcal/mol; reaction energy -56 ± 1 kcal/mol  (retro-[2+2] cycloaddition)
- C1=NNC1.C=CC: barrier 59 ± 1 kcal/mol; reaction energy 30 ± 1 kcal/mol  (loss of propene)